Easiest computed reactions found for COC(=O)/C=C/CO, by partner (gas phase, no zero-point energy; reactants and products apart; closed-shell steps only; ±0.6 kcal/mol)

- nitrone → COC(=O)[C@H]1ON(C)C[C@@H]1CO (barrier 10 kcal/mol, reaction energy -28 kcal/mol)
- methyl azide → COC(=O)[C@H]1N=NN(C)[C@@H]1CO (barrier 16 kcal/mol, reaction energy -27 kcal/mol)
- 1-methoxybutadiene → COC(=O)[C@H]1[C@H](CO)CC=C[C@H]1OC (barrier 17 kcal/mol, reaction energy -38 kcal/mol)
- hydrogen chloride → COC(O)(Cl)/C=C/CO (barrier 21 kcal/mol, reaction energy 9 kcal/mol)
- phenol → COC(=O)C[C@H](CO)[C@H]1C=CC=CC1=O (barrier 33 kcal/mol, reaction energy -7 kcal/mol)
- 1,3-butadiene → C=C[C@H]1COC(OC)=C[C@@H]1CO (barrier 38 kcal/mol, reaction energy -7 kcal/mol)
- methylamine → CNC(O)(/C=C/CO)OC (barrier 40 kcal/mol, reaction energy 4 kcal/mol)
- phosphine → COC(=O)CC(P)CO (barrier 42 kcal/mol, reaction energy -24 kcal/mol)
- hydrogen fluoride → COC(=O)CC(F)CO (barrier 42 kcal/mol, reaction energy -14 kcal/mol)
- boron trifluoride → CF.O=C(/C=C/CO)OB(F)F (barrier 56 kcal/mol, reaction energy 15 kcal/mol)
- trimethylamine → C[N+](C)(C)C(O)(/C=C/CO)C[O-] (barrier 77 kcal/mol, reaction energy 41 kcal/mol)